Calculated relative energies of isomers, kcal/mol (gas phase, electronic energies; best shapes found; from a machine-learned potential)

C[C@@H]1CC=C[C@H](C)CC1 < CC(C)=C/C=C/C(C)C < C=C(C)/C=C\CC(C)C
0.0, 8.6 ± 0.4, 13.9 ± 0.4

---

CP1CC(C)(O)CC1=O < CC(=O)/C=C(\O)P(C)C < C/C(O)=C/C(=O)P(C)C < CC(=O)CC(=O)P(C)C < C/C(O)=C\C(=O)P(C)C < C=C(O)CC(=O)P(C)C < C=C1CC(O)(P(C)C)O1
0.0, 1.3 ± 0.6, 2.3 ± 0.6, 3.9 ± 0.6, 10.3 ± 0.6, 13.9 ± 0.6, 30.3 ± 0.6

---

C#C/C(N)=C(\C)NCF < C=C=C(N)C(=C)NCF < C#C[C@@]1(N)C[C@H]1NCF < C=C1C(=N)C1(C)NCF < C#C[C-](N)C(=C)[NH2+]CF
0.0, 4.3 ± 0.6, 18.5 ± 0.6, 21.5 ± 0.6, 57.2 ± 0.6

---

FC/C=C/Cc1ccccc1 < FC[C@@H]1C[C@@H]1c1ccccc1 < FC[C@@H]1[C@H]2C=C[C@@]3(C=C2)C[C@@H]13
0.0, 4.9 ± 0.8, 64.2 ± 0.8

---

CC1COCSC1=O < CC(C=S)COC=O < C=C(C)C(=S)OCO < CC1COCOC1=S < CC1=C(S)OCOC1 < CC(=C=S)COCO < C[C@@H]1[C@H]2OCO[C@@]12S
0.0, 5.9 ± 0.6, 9.8 ± 0.6, 10.3 ± 0.6, 16.2 ± 0.6, 31.8 ± 0.6, 36.0 ± 0.6

---

COC/C=C/P(=O)(O)O < CO/C=C/C=P(O)(O)O < COCC=C=P(O)(O)O
0.0, 36.6 ± 0.6, 46.9 ± 0.6